Substituent effects on [R]CC#N with methanethiol (addition), computed (gas phase, electronic energies; relative to separate molecules; lowest routes found; machine-learned potential)

R = phenoxy: CS.N#CCOc1ccccc1 → CSC(=N)COc1ccccc1

| R | barrier (kcal/mol) | reaction energy (kcal/mol) |
|---|---|---|
| acetamido | 46.5 ± 0.6 | -13.4 ± 0.6 |
| hydroxy | 46.5 ± 0.4 | -14.1 ± 0.4 |
| acetoxy | 47.6 ± 0.6 | -14.3 ± 0.6 |
| hydroxymethyl | 47.7 ± 0.5 | -9.0 ± 0.5 |
| cyano | 47.9 ± 0.5 | -14.9 ± 0.5 |
| chloro | 48.4 ± 0.4 | -15.5 ± 0.4 |
| fluoro | 48.7 ± 0.4 | -15.7 ± 0.4 |
| 4-cyanophenyl | 49.0 ± 0.9 | -12.1 ± 0.9 |
| cyclobutyl | 49.2 ± 0.6 | -9.1 ± 0.6 |
| aminomethyl | 49.6 ± 0.5 | -9.9 ± 0.5 |
| carbamoyl | 49.9 ± 0.6 | -10.7 ± 0.6 |
| H | 49.9 ± 0.3 | -9.1 ± 0.4 |
| ethynyl | 50.1 ± 0.5 | -14.5 ± 0.5 |
| fluoromethyl | 50.2 ± 0.5 | -10.5 ± 0.5 |
| methyl | 50.2 ± 0.4 | -9.2 ± 0.4 |
| phenoxy | 50.4 ± 0.8 | -14.7 ± 0.8 |
| methoxymethyl | 50.7 ± 0.6 | -9.0 ± 0.6 |
| tert-butyl | 51.2 ± 0.6 | -7.9 ± 0.6 |